Loss of methanol, calculated (electronic energies, gas phase; closed-shell steps only; ±3 kJ/mol)

(barrier; kJ/mol)
COCc1ccc(C#N)[nH]1>>C=C1C=CC(C#N)=N1.CO  204
COCc1ccc(SC)[nH]1>>C=C1C=CC(SC)=N1.CO  207
C=C(CCCO)N(C)OC>>C=NC(=C)CCCO.CO  234
CO[C@H](N)[C@H](C)C=S>>CC(C=N)C=S.CO  249
CON(C)C(C)(C)S>>C=NC(C)(C)S.CO  252
COC(=O)/C=C(/[O-])OC>>CO.O=C1C=C([O-])OC1  258
COCC[Si](C)(C)Cl>>C=C[Si](C)(C)Cl.CO  271
CCCN([SiH3])CCOC>>C=CN([SiH3])CCC.CO  298
C=C=NC(C)OC>>C=C=NC=C.CO  309
CCC(OCO)C(C)C>>CCC(=O)C(C)C.CO  331
CCC(C)NCOCO>>CCC(C)NC=O.CO  337
COC1(Cl)CC12CCC2>>CO.ClC1=CC12CCC2  355